Lowest calculated barriers found (gas phase, electronic energies; relative to separate molecules; ±4 kJ/mol)

Reactions of C/N=N\C(O)F.C=C(CF)N=N
* C=NN([C@@H](O)F)[C@](C)(CF)N=N, barrier 155 kJ/mol; energy change -114 kJ/mol  (addition)
* CN(C/C(=C/F)N=N)NC(O)F, barrier 173 kJ/mol; energy change -109 kJ/mol  (addition)
* C/N=N\[C@@H](F)OC[C@H](CF)N=N, barrier 236 kJ/mol; energy change -40 kJ/mol  (addition)